Loss of hydrogen sulfide: 10 computed examples (electronic energies, gas phase; products apart; closed-shell steps only)

(barrier, reaction energy; kcal/mol)
C#CC(S)(NC)NC → C#C/C(=N/C)NC.S: 24 ± 1, 10 ± 1
CNCS → C=NC.S: 41 ± 1, 17 ± 1
C=CO/C(CS)=C(/C)Cl → C=COC(=C)C(=C)Cl.S: 55 ± 1, 18 ± 1
C=C(S)C(S)(CC)P(C)C → C=C(S)/C(=C\C)P(C)C.S: 57 ± 1, 16 ± 1
C=C(S)NCSBN → C=C=NCSBN.S: 64 ± 1, 25 ± 1
NC1=C(S)CC(S)C1 → NC1=C(S)CC=C1.S: 67 ± 1, 18 ± 1
C[C@@H](S)[C@@H]1CC=C(N)C1 → C=CC1CC=C(N)C1.S: 70 ± 1, 23 ± 1
CO[C@@H](C)[C@@](Cl)(C#N)[C@@H](C)S → C=C[C@](Cl)(C#N)[C@H](C)OC.S: 73 ± 2, 22 ± 1
C[C@@H]1C=N[C@@H](F)[C@](C)(S)C1 → CC1=C(F)N=CC(C)C1.S: 74 ± 1, 18 ± 1
C=CCC(C)(O)CCS → C=CCC(C)(O)C=C.S: 74 ± 1, 22 ± 1